Computed reactions, easiest found (electronic energies, gas phase; products apart; closed-shell steps only; ±0.5 kcal/mol)

reaction, barrier, reaction energy (kcal/mol)
C[C@@H]1C=C[C@](C)(O)C1>>C=C1C=CC(C)C1.O,65,12
C[C@@H]1C=C[C@](C)(O)C1>>C[C@@H]1C[C@@H]2O[C@]2(C)C1,71,11
C[C@@H]1C=C[C@](C)(O)C1>>C.CC1=CC=C(O)C1,75,15
C[C@@H]1C=C[C@](C)(O)C1>>C=CC(C)CC(C)=O,83,5
C[C@@H]1C=C[C@](C)(O)C1>>CC(=O)/C=C\C(C)C,84,4
C[C@@H]1C=C[C@](C)(O)C1>>C.CC1C=CC(=O)C1,86,4